Lowest calculated barriers found (gas phase, no zero-point energy; products apart; closed-shell steps only)

Reactions of C=C(F)[C@](C)(CCC)[C@H](C)S
1. C=CC(C)(CCC)C(=C)F.S; Ea = 71 ± 1 kcal/mol, ΔE = 22 ± 1 kcal/mol  (loss of hydrogen sulfide)
2. C#C[C@](C)(CCC)[C@H](C)S.F; Ea = 75 ± 1 kcal/mol, ΔE = 28 ± 1 kcal/mol  (loss of hydrogen fluoride)
3. C=C(F)C(C)CCC.CC=S; Ea = 83 ± 1 kcal/mol, ΔE = 21 ± 1 kcal/mol
4. C.C=C(F)C(C)(C=S)CCC; Ea = 92 ± 2 kcal/mol, ΔE = 19 ± 1 kcal/mol  (loss of methane)
5. CC[C@H]1C[C@H](F)[C@@]1(C)[C@H](C)S; Ea = 93 ± 2 kcal/mol, ΔE = 2 ± 1 kcal/mol

Reactions of C=CCC1CN1OC(C)=O
1. C=CCC(N=C)OC(C)=O; Ea = 41 ± 1 kcal/mol, ΔE = -43 ± 1 kcal/mol
2. C=CC/C=N/COC(C)=O; Ea = 43 ± 1 kcal/mol, ΔE = -45 ± 1 kcal/mol
3. C=CCC1C=N1.CC(=O)O; Ea = 44 ± 1 kcal/mol, ΔE = -9 ± 1 kcal/mol  (loss of acetic acid)
4. C=CCC1=NC1.CC(=O)O; Ea = 45 ± 1 kcal/mol, ΔE = -13 ± 1 kcal/mol  (loss of acetic acid)
5. C=CC/C(C)=N\OC(C)=O; Ea = 58 ± 2 kcal/mol, ΔE = -23 ± 1 kcal/mol

Reactions of CNCOC(C)(C)N
1. CC(C)=O.CNCN; Ea = 54 ± 1 kcal/mol, ΔE = 8 ± 1 kcal/mol  (loss of acetone)
2. CC(C)=N.CNCO; Ea = 55 ± 1 kcal/mol, ΔE = 13 ± 1 kcal/mol
3. C=C(C)OCNC.N; Ea = 79 ± 1 kcal/mol, ΔE = 16 ± 1 kcal/mol  (loss of ammonia)
4. C=N.COC(C)(C)N; Ea = 84 ± 1 kcal/mol, ΔE = 20 ± 1 kcal/mol
5. C.CNCOC(C)=N; Ea = 96 ± 1 kcal/mol, ΔE = 5 ± 1 kcal/mol  (loss of methane)